Calculated reactions, lowest barriers found (gas phase, no zero-point energy; products apart; closed-shell steps only; machine-learned potential)

Start: CCC(O)CO

| product | barrier (kcal/mol) | reaction energy (kcal/mol) |
|---|---|---|
| C/C=C/CO.O | 70.0 ± 0.2 | 14.0 ± 0.2 |
| CC/C=C\O.O | 74.1 ± 0.2 | 11.2 ± 0.2 |
| C/C=C\CO.O | 75.1 ± 0.2 | 15.7 ± 0.2 |
| C=C(O)CC.O | 76.9 ± 0.2 | 7.2 ± 0.2 |
| CCC(O)C=O.[H][H] | 89.4 ± 0.3 | 24.0 ± 0.2 |
| CCC(=O)CO.[H][H] | 90.0 ± 0.3 | 19.6 ± 0.2 |
| CC.O=CCO | 90.3 ± 0.3 | 13.8 ± 0.2 |
| CCC=O.CO | 93.0 ± 0.3 | 16.8 ± 0.2 |
| C[C@@H]1C[C@H]1O.O | 100.0 ± 0.2 | 21.1 ± 0.2 |
| C=O.CCCO | 105.8 ± 0.2 | 22.7 ± 0.2 |

---

Start: CC(C)(C)CC(O)CF

| product | barrier (kcal/mol) | reaction energy (kcal/mol) |
|---|---|---|
| CC(C)(C)CC1CO1.F | 68.3 ± 0.7 | 24.3 ± 0.6 |
| CC(C)(C)/C=C/CF.O | 72.7 ± 0.6 | 13.3 ± 0.6 |
| CC(C)(C)C/C=C\F.O | 75.8 ± 0.7 | 12.6 ± 0.6 |
| CC(C)(C)C/C=C/F.O | 76.6 ± 0.6 | 13.2 ± 0.6 |
| CC(C)(C)C.O=CCF | 89.4 ± 0.7 | 16.5 ± 0.6 |
| CC1(C)CCC(O)C1.F | 90.9 ± 0.6 | -2.6 ± 0.6 |
| CC(C)(C)CC=O.CF | 106.9 ± 0.6 | 16.4 ± 0.6 |

---

Start: CC(=O)NC(O)COC(F)(F)F

| product | barrier (kcal/mol) | reaction energy (kcal/mol) |
|---|---|---|
| CC(=N)O.O=CCOC(F)(F)F | 26.9 ± 0.8 | 29.4 ± 0.8 |
| C/C(O)=N\C(O)COC(F)(F)F | 51.4 ± 0.8 | 14.6 ± 0.8 |
| CC(=O)/N=C/COC(F)(F)F.O | 61.9 ± 0.9 | 26.1 ± 0.8 |
| C.O=C=NC(O)COC(F)(F)F | 89.1 ± 0.8 | 18.9 ± 0.8 |